Lowest calculated barriers found (gas phase, electronic energies; reactants and products apart; from a machine-learned potential, ±0.7 kcal/mol)

product, barrier, reaction energy (kcal/mol)

C=C(C)C(C)=C=S
CC1=C(C)C(=S)C1	29.3	-2.6  (ring closure (ring of 4))
CC(C)=C1CC1=S	68.5	21.9
C=C=C.CC#CS	77.3	54.8

COC(P)OC.NC#CC(=O)S
COC(OC)POC(S)=C=CN	41.9	-15.3  (addition)
COC(P)(OC)OC(S)=C=CN	44.3	-6.5  (addition)

CN/C=C1/CC(C)CC1=N
C/N=C/C1=C(N)CC(C)C1	35.0	-1.4  ([1,5] hydrogen shift)
C/N=C/[C@H]1C[C@@H](C)CC1=N	97.0	5.8